Computed reactions and their energies (gas phase, electronic energies; products apart)

reaction, reaction energy (kcal/mol)
COC(=O)CC(=O)OC(C)C>>C=CC.COC(=O)CC(=O)O  18.9 ± 0.5
COC(=O)CC(=O)OC(C)C>>CC(C)OC(=O)CC1(O)CO1  25.4 ± 0.4
COC(=O)CC(=O)OC(C)C>>CC=O.COC(=O)CC(C)=O  26.1 ± 0.5
COC(=O)CC(=O)OC(C)C>>COC(=O)COC(C)C.[C-]#[O+]  28.4 ± 0.4
CC(=O)NCC(=O)OC(C)C>>C/C(O)=N\CC(=O)OC(C)C  14.8 ± 0.8
CC(=O)NCC(=O)OC(C)C>>CC(C)OC1=CNC(C)(O)O1  39.2 ± 0.8
CC(=O)NCC(=O)OC(C)C>>C=CC.CC(=O)NCC(=O)O  19.6 ± 0.8
CC(=O)NCC(=O)OC(C)C>>C=C(O)NCC(=O)OC(C)C  26.0 ± 0.8
CC(=O)NCC(=O)OC(C)C>>C=C=O.CC(C)OC(=O)CN  42.2 ± 0.8
CC(=O)NCC(=O)OC(C)C>>C.CC(C)OC(=O)CN=C=O  17.2 ± 0.8
C=CCC(C)OC(=O)CNC(C)=O>>C=CCC(C)OC(=O)C/N=C(\C)O  14.8 ± 0.9
C=CCC(C)OC(=O)CNC(C)=O>>C=CCC=C.CC(=O)NCC(=O)O  19.7 ± 0.9
C=CCC(C)OC(=O)CNC(C)=O>>C.C=CCC(C)OC(=O)CN=C=O  16.8 ± 0.9
CC(C)OC(=O)CC(F)(F)F>>C=CC.O=C(O)CC(F)(F)F  19.7 ± 0.8
CC(C)OC(=O)CC(F)(F)F>>CC(C)O/C(O)=C/C(F)(F)F  23.3 ± 0.8
CC(C)OC(=O)CC(F)(F)F>>CC(C)OC(=O)C=C(F)F.F  28.8 ± 0.8
CC(C)OC(=O)CC(F)(F)F>>CC(C)O.O=C=CC(F)(F)F  41.7 ± 0.8
CC(=O)CCC(C)OC(C)=O>>C=CCCC(C)=O.CC(=O)O  19.3 ± 0.4
CC(=O)CCC(C)OC(C)=O>>C/C=C\CC(C)=O.CC(=O)O  18.7 ± 0.4
CC(=O)CCC(C)OC(C)=O>>C/C=C/CC(C)=O.CC(=O)O  17.8 ± 0.4
CC(=O)CCC(C)OC(C)=O>>C=C=O.CCC(C)OC(C)=O  28.4 ± 0.4
CSCC(C)OC(=O)CCN>>C/C=C\SC.NCCC(=O)O  15.3 ± 0.8
CSCC(C)OC(=O)CCN>>CSC[C@H](C)O[C@@]1(O)CCN1  28.1 ± 0.8
CSCC(C)OC(=O)CCN>>CSCC(C)O.NCC=C=O  40.0 ± 0.8